Isomers by computed energy, kcal/mol (electronic energies, gas phase; best shapes found; ±0.6 kcal/mol)

| isomer | energy |
|---|---|
| CC(C)C(Cl)CCC(N)=O | 0.0 |
| CC(C)C(Cl)CCC(=N)O | 11.9 |
| CC1(C)O[C@H](N)CC[C@H]1Cl | 12.4 |
| CC(C)C(Cl)C/C=C(/N)O | 23.1 |

| isomer | energy |
|---|---|
| C=C(C)C(Cl)CCF | 0.0 |
| FCC/C=C\CCCl | 3.5 |
| FCCC(Cl)C1CC1 | 8.2 |
| FCC(CCl)C1CC1 | 8.7 |

| isomer | energy |
|---|---|
| COCC(Cl)CCC(C)=O | 0.0 |
| COCC(Cl)CCCC=O | 9.3 |
| COC[C@H](Cl)CC[C@@H]1CO1 | 29.3 |
| [CH2-]/[O+]=C\CCC(Cl)COC | 75.1 |

| isomer | energy |
|---|---|
| [BH2-]1C=[NH+]NCN1 | 0.0 |
| [BH3-][NH+]1C=NNC1 | 1.2 |
| [BH2-]1C2NNC[NH+]12 | 8.8 |
| C=[NH+][BH2-]/C=[NH+]/[NH-] | 19.3 |
| [BH2-]1C2N[NH2+]CN12 | 36.9 |

| isomer | energy |
|---|---|
| CC1(C)CN=C(O)C1 | 0.0 |
| C=N/C=C\C(C)(C)O | 30.9 |
| C=NC(O)C=C(C)C | 33.7 |
| C=N[C@H]1O[C@@H]1C(C)C | 43.2 |
| C=N[C@H]1O[C@H]1C(C)C | 43.7 |

| isomer | energy |
|---|---|
| C/C(N)=N\C(=N)N | 0.0 |
| C/C(N)=N\NC=N | 30.0 |
| C=C(N)NNC=N | 42.8 |
| C=C(N)[N-]NC=[NH2+] | 53.6 |
| C=C(N)N1NC1N | 57.6 |
| C=C(N)N([NH-])C=[NH2+] | 62.9 |